Isomers, calculated energies in kcal/mol (gas phase, no zero-point energy; best shapes found; machine-learned potential)

O=CNC(=O)Br < BrC1N=COO1 < OOC1N=C1Br < N=C(Br)/C=[O+]\[O-] < OOC1(Br)C=N1 < Br[C@]12N[C@H]1OO2
0.0, 80.1 ± 0.4, 121.4 ± 0.5, 123.0 ± 0.4, 123.9 ± 0.4, 128.2 ± 0.4

C#CC(=C)S/C=C\C=O < C#CC(=S)C/C=C\C=O < C#C[C@]12C[C@H](C=CO1)S2
0.0, 0.3 ± 0.6, 2.6 ± 0.6

C[C@@H]1[C@@H](F)C(=N)O[C@H]1N < C[C@H]([C@@H](F)C#N)[C@H](N)O < C[C-]([C@@H](F)C#N)[C@H]([NH3+])O
0.0, 6.5 ± 0.6, 67.9 ± 0.6

NC1(O)N=CN(O)C1(Cl)Cl < NC(O)(Cl)/C(Cl)=N\C=N\O < N[C@](O)(Cl)C1=N[C@@H](Cl)N1O < N[C@](O)(Cl)[C@]1(Cl)N=CN1O
0.0, 7.3 ± 0.7, 21.1 ± 0.7, 23.9 ± 0.7

CC1=NCNCC1 < CC1CC=NCN1 < CC1C=CNCN1 < C=NC(C)CC=N < C=NC(C)/C=C/N ≈ C=CNC/N=C/C < C=CNC/N=C\C < C=[NH+]C(C)/C=C/[NH-]
0.0, 2.3 ± 0.5, 5.4 ± 0.5, 16.4 ± 0.5, 18.3 ± 0.5, 18.3 ± 0.5, 22.0 ± 0.5, 63.2 ± 2.1

CCC(=O)OC=S < CC(C=O)SC=O < CC(C=S)OC=O < CC(C=O)OC=S < C=CC(O)OC=S < C[C@H]1O[C@H]1SC=O < C/C=C\OSC=O < C[C@H]1O[C@H]1OC=S
0.0, 3.7 ± 0.5, 7.8 ± 0.5, 14.6 ± 0.5, 19.5 ± 0.5, 25.8 ± 0.5, 32.1 ± 0.5, 32.9 ± 0.5